Isomers by computed energy, kcal/mol (gas phase, electronic energies; best shapes found; machine-learned potential, ±0.6 kcal/mol)

CCCC1CCC[SiH2]1 < C=C(CCC)[SiH2]CC < CCC[C@@H]1C[Si@H]1CC
0.0, 13.1, 22.8